Calculated reactions (electronic energies, gas phase; reactants and products apart; closed-shell steps only)

C(=[O:3])[OH:4].O=C1C=CC(=O)[C:2](CCl)=[CH:1]1>>O=C1C=CC(=O)[C:2](CCl)([O:3]C=[O:4])[CH2:1]1
broken O4–H5; formed C1–H5, C2–O3
barrier 36 ± 1 kcal/mol; energy change -7 ± 1 kcal/mol

C(=[O:3])[OH:4].O=C1C=CC(=O)[C:2](CCl)=[CH:1]1>>O=C1C=CC(=O)[C@@H:2](CCl)[C@@H:1]1[O:3]C=[O:4]
broken O4–H5; formed C1–O3, C2–H5
barrier 39 ± 1 kcal/mol; energy change -8 ± 1 kcal/mol

* * *

CC(=O)O[NH:1][CH:2](C(=O)O)[Br:3]>>CC(=O)O/[N:1]=[CH:2]\C(=O)O.[BrH:3]
broken N1–H4, C2–Br3; formed Br3–H4
barrier 35 ± 1 kcal/mol; energy change 16 ± 1 kcal/mol

CC([O:3][NH:1][CH:2](Br)C(=O)O)=[O:4]>>CC(=[O:3])[OH:4].O=C(O)[C:2](Br)=[NH:1]
broken N1–O3, C2–H5; formed O4–H5
barrier 41 ± 1 kcal/mol; energy change -26 ± 1 kcal/mol

CC(=O)[O:3][NH:1][CH:2](C(=O)O)[Br:4]>>CC(=O)[O:3][CH:2](C(=O)O)[NH:1][Br:4]
broken N1–O3, C2–Br4; formed N1–Br4, C2–O3
barrier 49 ± 1 kcal/mol; energy change -13 ± 1 kcal/mol

CC([O:4][NH:1][CH:2](Br)[C:3](=O)O)=[O:5]>>Br[CH:2]=[NH:1].CC(=[O:4])[O:5][C:3](=O)O
broken N1–O4, C2–C3; formed C3–O5
barrier 69 ± 1 kcal/mol; energy change -22 ± 1 kcal/mol

O=C(O)C(Br)NOC([CH3:1])=[O:2]>>O=C(O)C(Br)NOC(=[CH2:1])[OH:2]
broken C1–H3; formed O2–H3
barrier 77 ± 1 kcal/mol; energy change 27 ± 1 kcal/mol

* * *

ONC([BH2-][OH+:1][CH:2]1C(Br)=C[O:3]1)=[O:4]>>O/[NH+]=C(/[BH2-][O:1]/[CH:2]=C(\Br)C=[O:3])[OH:4]
broken O1–H5, C2–O3; formed H5–O4
barrier 27 ± 1 kcal/mol; energy change -37 ± 1 kcal/mol

ONC([BH2-][OH+:1][CH:2]1[O:3]C=[C:4]1Br)=[O:5]>>O/[NH+]=C1/[BH2-][O:1][C@H:2]([C@H:4](Br)C=[O:3])[O:5]1
broken O1–H6, C2–O3; formed C2–O5, C4–H6
barrier 50 ± 1 kcal/mol; energy change -38 ± 1 kcal/mol

* * *

CC(C)N[CH:1](C(O)=[O:2])[Si](C)(C)C>>CC(C)N[C:1](=C(O)[OH:2])[Si](C)(C)C
broken C1–H3; formed O2–H3
barrier 70 ± 1 kcal/mol; energy change 20 ± 1 kcal/mol

CC(C)N[CH:1]([Si](C)(C)C)[C:2](=O)[OH:3]>>CC(C)N[C:1]([Si](C)(C)C)=[C:2]=O.[OH2:3]
broken C1–H4, C2–O3; formed O3–H4
barrier 84 ± 1 kcal/mol; energy change 36 ± 1 kcal/mol

* * *

C/[N:1]=C(\F)[OH:2].N[C@@]12C[C@@H]1N2O>>C[NH:1]C(F)=[O:2].N[C@@]12C[C@@H]1N2O
broken O2–H3; formed N1–H3
barrier 6 ± 1 kcal/mol; energy change -20 ± 1 kcal/mol

C/[N:6]=C(\F)[OH:7].C1[C@:2]2([NH2:1])[C@H:3]1[N:4]2[OH:5]>>C1[C:2](=[NH:1])[N:4]=[CH:3]1.C[NH:6]C(F)=[O:7].[OH2:5]
broken N1–H8, C2–C3, N4–O5, O7–H9; formed O5–H9, H8–N6
barrier 9 ± 1 kcal/mol; energy change -73 ± 1 kcal/mol

* * *

O=[C:2](O)[CH:1](NC1CCC1)[N+:3](=O)[O-]>>O=[N+:3]([O-])[C:2]([O-])(O)/[CH:1]=[NH+]/C1CCC1
broken C1–N3; formed C2–N3
barrier 35 ± 1 kcal/mol; energy change 30 ± 1 kcal/mol

O=C(O)C(N[CH:1]1CC[CH2:2]1)[N+:3](=O)[O-:4]>>O=C(O)[C@@H](N[C@H:1]1CC[CH2:2][O:4]1)[N:3]=O
broken C1–C2, N3–O4; formed C1–O4, C2–O4
barrier 65 ± 1 kcal/mol; energy change -20 ± 1 kcal/mol

O=[N+]([CH:1](NC1CCC1)[C:2](=O)O)[O-:3]>>O=[C:2](O)[O:3]/[N+]([O-])=[CH:1]\NC1CCC1
broken C1–C2; formed C2–O3
barrier 67 ± 1 kcal/mol; energy change 19 ± 1 kcal/mol

O=C(O)C(N[CH:1]1CC[CH2:2]1)[N+](=[O:3])[O-:4]>>O=C(O)[C@H]1N[C@@H:1]2CC[CH2:2][O:4]N1[O:3]2
broken C1–C2; formed C1–O3, C2–O4
barrier 71 ± 1 kcal/mol; energy change -6 ± 1 kcal/mol

O=[C:3](O)[CH:2]([NH:1]C1CCC1)[N+:4](=O)[O-:5]>>O=[C:3](O)[N+:4]([O-])(/[CH:2]=[N:1]/C1CCC1)[OH:5]
broken N1–H6, C2–C3; formed C3–N4, O5–H6
barrier 74 ± 1 kcal/mol; energy change 38 ± 1 kcal/mol

* * *

C=COC(=[C:1]=O)[S:2][N:3]=O>>C=COC([C:1](=O)[N:3]=O)=[S:2]
broken S2–N3; formed C1–N3
barrier 11 ± 1 kcal/mol; energy change -8 ± 2 kcal/mol

O=NS[C:3](=C=[O:4])[O:2]C=[CH2:1]>>O=NS[C:3]#C[O:4][CH2:1]C=[O:2]
broken O2–C3; formed C1–O4
barrier 46 ± 1 kcal/mol; energy change 19 ± 1 kcal/mol

* * *

NC(C=[CH2:1])=[C:2]=O>>NC1=C[CH2:1][C:2]1=O
formed C1–C2
barrier 23 ± 1 kcal/mol; energy change -10 ± 1 kcal/mol

* * *

C1=[C:3]=NCC[CH:2]([NH2:1])[O:4]1>>C(/[CH:3]=N\CC[CH:2]=[NH:1])=[O:4]
broken N1–H5, C2–O4; formed C3–H5
barrier 45 ± 1 kcal/mol; energy change -20 ± 1 kcal/mol

N[CH:1]1[CH2:2]CN=C=C[O:3]1>>N/[CH:1]=[CH:2]/CN=C=C[OH:3]
broken C1–O3, C2–H4; formed O3–H4
barrier 51 ± 1 kcal/mol; energy change -1 ± 1 kcal/mol

N[CH:1]1CCN=[C:2]=CO1>>[NH2+]=[C:1]1CC[N-][CH:2]=CO1
broken C1–H3; formed C2–H3
barrier 59 ± 1 kcal/mol; energy change 1 ± 1 kcal/mol

* * *

CC[SiH2:3]CC(C)(C)[CH:2]=[CH2:1]>>CC[SiH:3]1CC(C)(C)[CH2:2][CH2:1]1
broken Si3–H4; formed C1–Si3, C2–H4
barrier 58 ± 1 kcal/mol; energy change -25 ± 1 kcal/mol

CC[SiH2:4][CH2:3][C:2](C)(C)C=[CH2:1]>>CC[SiH:4]=[CH2:3].C[C:2](C)=C[CH3:1]
broken C2–C3, Si4–H5; formed C1–H5
barrier 65 ± 1 kcal/mol; energy change 38 ± 1 kcal/mol

CC(C)(C[SiH2][CH2:3]C)[CH:2]=[CH2:1]>>CC1(C)C[SiH2][CH:3](C)[CH2:1][CH2:2]1
broken C3–H4; formed C1–C3, C2–H4
barrier 95 ± 1 kcal/mol; energy change -20 ± 1 kcal/mol

* * *

O=C1C=C[C:1](=[O:2])C=C1CCl.[FH:3]>>O=C1C=C[C:1]([OH:2])([F:3])C=C1CCl
broken F3–H4; formed C1–F3, O2–H4
barrier 37 ± 1 kcal/mol; energy change -3 ± 1 kcal/mol

O=C1C=CC(=O)[C:2](CCl)=[CH:1]1.[FH:3]>>O=C1C=CC(=O)[C:2](CCl)([F:3])[CH2:1]1
broken F3–H4; formed C1–H4, C2–F3
barrier 51 ± 1 kcal/mol; energy change -5 ± 1 kcal/mol

O=C1C(CCl)=CC(=O)[CH:2]=[CH:1]1.[FH:3]>>O=C1C(CCl)=CC(=O)[CH:2]([F:3])[CH2:1]1
broken F3–H4; formed C1–H4, C2–F3
barrier 53 ± 1 kcal/mol; energy change -5 ± 1 kcal/mol

O=C1C(CCl)=CC(=O)[CH:2]=[CH:1]1.[FH:3]>>O=C1C(CCl)=CC(=O)[CH2:2][CH:1]1[F:3]
broken F3–H4; formed C1–F3, C2–H4
barrier 53 ± 1 kcal/mol; energy change -5 ± 1 kcal/mol

O=C1C=CC(=O)[C:2](CCl)=[CH:1]1.[FH:3]>>O=C1C=CC(=O)[C@H:2](CCl)[C@H:1]1[F:3]
broken F3–H4; formed C1–F3, C2–H4
barrier 56 ± 1 kcal/mol; energy change -4 ± 1 kcal/mol

O=C1C=CC(=[O:1])C=[C:2]1CCl.[FH:3]>>O=C1C=CC([OH:1])=C[C:2]1(CCl)[F:3]
broken F3–H4; formed O1–H4, C2–F3
barrier 62 ± 1 kcal/mol; energy change 3 ± 1 kcal/mol

* * *

CS[CH:1]1[NH:2]CC(=C=O)[S:3]1>>CS/[CH:1]=[N:2]/CC(=C=O)[SH:3]
broken C1–S3, N2–H4; formed S3–H4
barrier 33 ± 1 kcal/mol; energy change 5 ± 1 kcal/mol

C[S:1][CH:2]1NCC(=[C:3]=O)S1>>C[S:1]/[C:3]([O-])=C1/C[NH+]=[CH:2]S1
broken S1–C2; formed S1–C3
barrier 40 ± 1 kcal/mol; energy change 6 ± 1 kcal/mol

C[S:1][CH:2]1SC(=C=O)C[NH:3]1>>C[SH:1].O=C=C1C[N:3]=[CH:2]S1
broken S1–C2, N3–H4; formed S1–H4
barrier 48 ± 1 kcal/mol; energy change 13 ± 1 kcal/mol

CS[CH:1]1[NH:2]CC(=[C:3]=O)[S:4]1>>CS/[CH:1]=[N:2]/CC([CH:3]=O)=[S:4]
broken C1–S4, N2–H5; formed C3–H5
barrier 54 ± 1 kcal/mol; energy change 4 ± 1 kcal/mol

CS[CH:1]1[NH:2]CC(=[C:3]=O)[S:4]1>>CS/[CH:1]=[N:2]\CC([CH:3]=O)=[S:4]
broken C1–S4, N2–H5; formed C3–H5
barrier 60 ± 1 kcal/mol; energy change 6 ± 1 kcal/mol

CS[CH:1]1[NH:2]C[C:3](=[C:4]=O)[S:5]1>>CS/[CH:1]=[N:2]/C[CH:3]1[C:4](=O)[S:5]1
broken C1–S5, N2–H6; formed C3–H6, C4–S5
barrier 62 ± 1 kcal/mol; energy change 2 ± 1 kcal/mol